Calculated barriers (electronic energies, gas phase; relative to separate molecules; closed-shell steps only; from a machine-learned potential)

C#COCN(O)C#C

| product | barrier (kcal/mol) |
|---|---|
| C#C[N+](=C)[O-].C=C=O | 21.5 ± 0.6 |
| C#CN(O)CC=C=O | 39.0 ± 0.6 |

C=CC1(C)OCC=NO1

| product | barrier (kcal/mol) |
|---|---|
| CC1=CCC(N=O)CO1 | 40.7 ± 0.6 |
| C=CC(C)=O.C=CN=O | 44.4 ± 0.7 |
| C[C@@H]1N2C=CO[C@@]1(C)O2 | 53.5 ± 0.6 |
| C=CC(=C)OCCN=O | 63.2 ± 0.7 |
| C=CC1(C)OC[C]NO1 | 77.6 ± 0.6 |

BC1=CB1C.CC(=O)C#[PH2]

| product | barrier (kcal/mol) |
|---|---|
| BC1=C(C(P)C(C)=O)B1C | 6.3 ± 0.7 |

CC1(C)OC2NC(F)=C1O2

| product | barrier (kcal/mol) |
|---|---|
| CC(C)=C(OC=O)C(=N)F | 3.6 ± 0.7 |
| C/C([O-])=C1/OC=[NH+]C1(C)F | 59.0 ± 0.7 |

CC1(SF)CCC(Cl)=C1F

| product | barrier (kcal/mol) |
|---|---|
| CC1=C(F)C(Cl)=CC1.FS | 48.1 ± 0.7 |
| CC1=CCC(Cl)=C1F.FS | 48.9 ± 0.7 |
| CC1=C(F)[C-](Cl)CC[S+]1F | 53.2 ± 0.7 |
| C=C1CCC(Cl)=C1F.FS | 58.2 ± 2.1 |
| CC1(F)CCC(Cl)=C(F)S1 | 59.5 ± 0.7 |
| C[C@@]1(SF)C[C@H]2[C@@H](Cl)[C@]21F | 86.7 ± 2.1 |

CC1CC(=O)CN1C#N

| product | barrier (kcal/mol) |
|---|---|
| C=CCC(=O)CN=C=N | 51.6 ± 0.7 |
| CC1C=C([O-])C[NH+]1C#N | 71.9 ± 0.6 |
| C/C=C/C(=O)CN=C=N | 72.4 ± 0.6 |
| C=C(C)N(C#N)CC=O | 76.3 ± 0.6 |
| CC1CC(O)=CN1C#N | 77.5 ± 0.6 |
| C/C=C\C(=O)CN=C=N | 78.9 ± 0.6 |
| C#N.CC1CC(=O)C=N1 | 88.1 ± 2.1 |
| CC(C=C=O)N(C)C#N | 92.5 ± 0.6 |

O=C=C=NC1(F)CO1

| product | barrier (kcal/mol) |
|---|---|
| N#CC(=O)CC(=O)F | 22.7 ± 0.7 |
| C=C(F)OC(=O)C#N | 29.1 ± 0.6 |
| O=C=C1N=C(F)CO1 | 36.4 ± 2.1 |

CC#CC(C)(F)CN

| product | barrier (kcal/mol) |
|---|---|
| C=N.CC=C=C(C)F | 55.2 ± 0.6 |
| CC(F)=C=C(C)CN | 59.5 ± 0.6 |
| CC#C/C(C)=C/N.F | 60.4 ± 0.6 |
| C=C=C=C(C)CN.F | 65.8 ± 0.6 |
| CC1=C(F)C1(C)CN | 76.4 ± 0.6 |
| C/C=C1/NCC1(C)F | 77.0 ± 0.6 |
| CC1=CC(C)(F)CN1 | 78.7 ± 0.6 |

C#CCN(C)P.C=C1CN1C#N

| product | barrier (kcal/mol) |
|---|---|
| C#CCN(C)[PH-].CC1=[N+](C#N)C1 | 32.0 ± 0.9 |
| CN(P)C/C(C#N)=C/CC1=NC1 | 43.7 ± 0.8 |

SC1(Cl)CNSC1

| product | barrier (kcal/mol) |
|---|---|
| Cl.S=C1CNSC1 | 41.6 ± 0.5 |
| Cl.SC1=CSNC1 | 42.5 ± 0.5 |
| C=C(S)Cl.C=[NH+][S-] | 50.0 ± 0.5 |
| Cl.SC1=CNSC1 | 52.2 ± 0.5 |
| CNSCC(=S)Cl | 77.0 ± 0.5 |
| CSNCC(=S)Cl | 78.8 ± 0.5 |

COC1(CO)CCOCS1

| product | barrier (kcal/mol) |
|---|---|
| COC(CO)CCOC=S | 56.9 ± 0.7 |
| CO.O/C=C1\CCOCS1 | 72.1 ± 0.7 |
| CO.O/C=C1/CCOCS1 | 73.4 ± 0.7 |
| C=CC(CO)(OC)SCO | 82.7 ± 0.7 |
| C=O.COC1CCOCS1 | 103.4 ± 0.7 |

C=NC(=O)/C(=C\C)C1=CC1C

| product | barrier (kcal/mol) |
|---|---|
| CC=C=C1[C@@H](C)[C@@H]1CN=C=O | 32.7 ± 0.8 |
| C=C[C@@]1(C2=C[C@H]2C)C(=O)N1C | 49.4 ± 0.8 |
| C=NC(=O)C1(C2=CC2C)CC1 | 60.9 ± 2.2 |
| C=NC(=O)C(=C=C=CC)CC | 83.5 ± 0.8 |